Lowest calculated barriers found (gas phase, no zero-point energy; reactants and products apart; closed-shell steps only; ±0.6 kcal/mol)

C=COC.N#CCc1ccc(Cl)cc1
→ CO[C@H]1C[C@@H]2C=C(Cl)[C@H]1C=C2CC#N: activation energy 37 kcal/mol, reaction energy 1 kcal/mol

---

C1=CCC=C1.N#CCC(N)=O
→ NC(=O)C/C=N/C1C=CC=C1: activation energy 46 kcal/mol, reaction energy 2 kcal/mol
→ N#CCC(=O)NC1C=CCC1: activation energy 52 kcal/mol, reaction energy -16 kcal/mol
→ N#CCC(=O)NC1CC=CC1: activation energy 71 kcal/mol, reaction energy -16 kcal/mol

---

C[Si](C)(C)CC#N.P
→ C[Si](C)(C)CC(=N)P: activation energy 53 kcal/mol, reaction energy -3 kcal/mol

---

C#[N+][O-].CP(C)CC#N
→ CP1(C)(CC#N)C=NO1: activation energy 11 kcal/mol, reaction energy -19 kcal/mol
→ CP(C)Cc1ncno1: activation energy 17 kcal/mol, reaction energy -52 kcal/mol
→ C#N.CP(C)(=O)CC#N: activation energy 38 kcal/mol, reaction energy -83 kcal/mol
→ CP(C)C(C#N)/C=N\O: activation energy 47 kcal/mol, reaction energy -31 kcal/mol
→ CP(C)CC#N.[C-]#[N+]O: activation energy 49 kcal/mol, reaction energy 15 kcal/mol

---

CC(=N)CCO.NOC1=COC1
→ CC(N)(CCO)NOC1=COC1: activation energy 51 kcal/mol, reaction energy -15 kcal/mol

---

O=C1CCC=NN1S
→ O=C1CCC=[NH+]N1[S-]: activation energy 36 kcal/mol, reaction energy 26 kcal/mol
→ O=C1CC=CN=N1.S: activation energy 63 kcal/mol, reaction energy 27 kcal/mol
→ OC1=CCCN=[N+]1[S-]: activation energy 64 kcal/mol, reaction energy 22 kcal/mol
→ OC1=CCC=NN1S: activation energy 68 kcal/mol, reaction energy 21 kcal/mol
→ C=C/N=N/S.C=C=O: activation energy 76 kcal/mol, reaction energy 50 kcal/mol

---

BO.N#CCCF
→ OB/N=C/CCF: activation energy 21 kcal/mol, reaction energy -29 kcal/mol
→ B/N=C(\O)CCF: activation energy 29 kcal/mol, reaction energy -1 kcal/mol
→ N=C(BO)CCF: activation energy 41 kcal/mol, reaction energy -15 kcal/mol
→ N#CC(BO)CF.[H][H]: activation energy 45 kcal/mol, reaction energy 1 kcal/mol
→ N#CCC(F)BO.[H][H]: activation energy 47 kcal/mol, reaction energy 3 kcal/mol
→ BOC(=N)CCF: activation energy 51 kcal/mol, reaction energy -3 kcal/mol
→ CCC#N.OBF: activation energy 52 kcal/mol, reaction energy -58 kcal/mol

---

C#CCCC#N.C=CO
→ C#CCCC(=N)CC=O: activation energy 23 kcal/mol, reaction energy -14 kcal/mol
→ C=C(CC=O)CCC#N: activation energy 27 kcal/mol, reaction energy -45 kcal/mol
→ CC(O)C=C=CCC#N: activation energy 37 kcal/mol, reaction energy -24 kcal/mol
→ C#CCC=C=NC(C)O: activation energy 41 kcal/mol, reaction energy 5 kcal/mol
→ C#CCC=C=NCCO: activation energy 53 kcal/mol, reaction energy 11 kcal/mol

---

CP(C)C.N#CCc1ccco1
→ CP(C)CC(=N)Cc1ccco1: activation energy 94 kcal/mol, reaction energy -8 kcal/mol

---

C=C/C=C/OC.N#CCCCO
→ CO/C=C/C(C)OCCCC#N: activation energy 45 kcal/mol, reaction energy -14 kcal/mol

---

CC1=[PH]2OC12C.NC#CSCS
→ C[C@H]1OP[C@]1(C)C(=C=N)SCS: activation energy 26 kcal/mol, reaction energy -33 kcal/mol
→ C=C1POC1(C)/C(N)=C/SCS: activation energy 32 kcal/mol, reaction energy -42 kcal/mol

---

C=C(CC)/C(C)=C/Cl
→ CCC1=C(C)C(Cl)C1: activation energy 39 kcal/mol, reaction energy 4 kcal/mol